Computed activation energies (gas phase, electronic energies; closed-shell steps only; machine-learned potential)

{
  "reactant": "C=C=C/C(=C\\[SiH2]F)SC1CC1",
  "reactions_ev": [
    {
      "product": "CC1=CC(SC2CC2)=C[SiH]1F",
      "barrier": 2.6,
      "error": 0.04
    },
    {
      "product": "C1=CC1.C=C=CC(=S)C[SiH2]F",
      "barrier": 2.75,
      "error": 0.03
    }
  ]
}


{
  "reactant": "C/C=C(C=C(C)C)/C(O)=C\\O",
  "reactions_ev": [
    {
      "product": "CC/C(C=C(C)C)=C(/O)C=O",
      "barrier": 1.28,
      "error": 0.02,
      "type": "[1,5] hydrogen shift"
    }
  ]
}


{
  "reactant": "NC(=O)[C@H](N)[C@@H]1CC(F)(F)O1",
  "reactions_ev": [
    {
      "product": "N=C(O)[C@H](N)[C@@H]1CC(F)(F)O1",
      "barrier": 2.13,
      "error": 0.03,
      "type": "[1,3] hydrogen shift"
    },
    {
      "product": "C=CC(N)C(N)=O.O=C(F)F",
      "barrier": 2.18,
      "error": 0.03,
      "type": "retro-[2+2] cycloaddition"
    },
    {
      "product": "N[C@@]1(O)N[C@@H]1[C@@H]1CC(F)(F)O1",
      "barrier": 2.73,
      "error": 0.03
    },
    {
      "product": "C=C(F)F.NC(=O)C(N)C=O",
      "barrier": 3.06,
      "error": 0.03,
      "type": "retro-[2+2] cycloaddition"
    },
    {
      "product": "F.NC(=O)[C@H](N)[C@@H]1C=C(F)O1",
      "barrier": 3.12,
      "error": 0.03,
      "type": "loss of hydrogen fluoride"
    },
    {
      "product": "N/C(=C(/[NH3+])[O-])C1CC(F)(F)O1",
      "barrier": 3.43,
      "error": 0.03,
      "type": "[1,3] hydrogen shift"
    }
  ]
}


{
  "reactant": "N#CC1CCS1",
  "reactions_ev": [
    {
      "product": "C=C.N#CC=S",
      "barrier": 2.63,
      "error": 0.09,
      "type": "retro-[2+2] cycloaddition"
    },
    {
      "product": "N=C=CCC=S",
      "barrier": 3.67,
      "error": 0.09
    }
  ]
}